Dissociation: 4 computed examples (electronic energies, gas phase; products in contact; closed-shell steps only)

(reaction energy; kJ/mol)
CCOON | CC[O-].[NH2+]=O | 58 ± 9
CC[C@@](C)(C=N)[C@H](N)Br | CCC(C)(C=N)C=[NH2+].[Br-] | 49 ± 3
C[C@](Cl)(CN)[C@](C)(N)Br | CC(=[NH2+])C(C)(Cl)CN.[Br-] | 46 ± 3
CCSC(O)C=O | CC[S-].O=CC=[OH+] | 233 ± 9